Loss of acetaldehyde, calculated (electronic energies, gas phase; products apart; closed-shell steps only; ±3 kJ/mol)

(barrier, reaction energy; kJ/mol)
C=C(CCC)NC(C)O | CC=O.CCCC(C)=N | 144 | +42
C=COC(C)(P)/C=C/C | C=C(P)/C=C/C.CC=O | 166 | +2
CC(O)OC(=S)C(C)C | CC(C)C(O)=S.CC=O | 189 | +61
C=C(COCC)CSC | C=C(C)CSC.CC=O | 209 | +8
CC/C(Cl)=N/NC(C)O | CC/C(Cl)=N/N.CC=O | 212 | +67
CC(=O)OC(C)P | CC(=O)P.CC=O | 239 | +111
CC/C(Cl)=N/NC(C)O | CC=O.CCC(Cl)N=N | 245 | +117
CC=C=C(OCC)C(O)=C=O | CC=C=C=C(O)C=O.CC=O | 251 | -11
COC(C)N=C=S | CC=O.CSC#N | 314 | +47
CC[C@@H](C)N(Cl)C#C[C@H](C)O | C#CN(Cl)C(C)CC.CC=O | 321 | +64
CC#C[C@@]1([C@H](C)O)N[C@H]1C | CC#C[C@H]1N[C@H]1C.CC=O | 353 | +86
C[C@@H](O)[C@@](C)([SiH3])CCS | CC([SiH3])CCS.CC=O | 357 | +55